Calculated reaction energies (electronic energies, gas phase; products apart; closed-shell steps only; from a machine-learned potential, ±3 kJ/mol)

Reactant: CO/C=N/C(=O)O/C(C)=C\Br
Product: C/C(=C/Br)OC(=O)N(C)C=O
Reaction energy: -79 kJ/mol

Reactant: CO/C=N/C(=O)O/C(C)=C\Br
Product: C=C=CBr.CO/C=N/C(=O)O
Reaction energy: +121 kJ/mol

Reactant: CC(CP)OC(C)(C)C
Product: C=C(C)C.CC(O)CP
Reaction energy: +68 kJ/mol

Reactant: CC(CP)OC(C)(C)C
Product: C/C=C\P.CC(C)(C)O
Reaction energy: +60 kJ/mol

Reactant: CC(CP)OC(C)(C)C
Product: C=CCP.CC(C)(C)O
Reaction energy: +64 kJ/mol

Reactant: CC(CP)OC(C)(C)C
Product: CC(=O)CP.CC(C)C
Reaction energy: +4 kJ/mol

Reactant: CC1(C)OC1(C)F
Product: CC(=O)C(C)(C)F
Reaction energy: -74 kJ/mol

Reactant: CC1(C)OC1(C)F
Product: C=C(C)C(C)(O)F
Reaction energy: -40 kJ/mol

Reactant: CC1(C)OC1(C)F
Product: CC(C)=[O+][C-](C)F
Reaction energy: +218 kJ/mol

Reactant: CC1(C)OC1(C)F
Product: C=C(F)C(C)(C)O
Reaction energy: -5 kJ/mol

Reactant: CC(=S)C(N)N(C)C(O)O
Product: CC(=S)C(N)N(C)C=O.O
Reaction energy: -2 kJ/mol

Reactant: CC(=S)C(N)N(C)C(O)O
Product: CNC(N)C(C)=S.O=CO
Reaction energy: +23 kJ/mol

Reactant: CC(=S)C(N)N(C)C(O)O
Product: C/C(S)=C/N.CN=C(O)O
Reaction energy: +24 kJ/mol

Reactant: CC(=S)C(N)N(C)C(O)O
Product: C.CN1[C@H](O)OC(=S)[C@H]1N
Reaction energy: +13 kJ/mol

Reactant: CC(=S)SC1=NCCC1
Product: CC(=S)N1CCCC1=S
Reaction energy: -52 kJ/mol

Reactant: CC(=S)SC1=NCCC1
Product: C=C([S-])SC1=[NH+]CCC1
Reaction energy: +45 kJ/mol

Reactant: CC(=S)SC1=NCCC1
Product: C=C(S)SC1=NCCC1
Reaction energy: +24 kJ/mol

Reactant: CC(=S)SC1=NCCC1
Product: C[C@H]1SC2=NCC[C@H]2S1
Reaction energy: -49 kJ/mol

Reactant: CC(=S)SC1=NCCC1
Product: CC(=S)CCCN=C=S
Reaction energy: +2 kJ/mol

Reactant: CC(=S)SC1=NCCC1
Product: CC(=S)S[C@H]1[C@H]2CCN12
Reaction energy: +173 kJ/mol

Reactant: C/C(=C\CN)OC(F)(P)CN
Product: CC(=O)CCN.NCC(F)=P
Reaction energy: +15 kJ/mol

Reactant: C/C(=C\CN)OC(F)(P)CN
Product: C/C(=C\CN)O/C(P)=C/N.F
Reaction energy: +45 kJ/mol

Reactant: C/C(=C\CN)OC(F)(P)CN
Product: CC(=O)[C@H](CN)[C@](F)(P)CN
Reaction energy: -74 kJ/mol

Reactant: C/C(=C\CN)OC(F)(P)CN
Product: C[C@H]1O[C@](F)(CN)P[C@@H]1CN
Reaction energy: -105 kJ/mol

Reactant: C/C(=C\CN)OC(F)(P)CN
Product: CC#CCN.NCC(O)(F)P
Reaction energy: +91 kJ/mol

Reactant: C/C(=C\CN)OC(F)(P)CN
Product: C=C=CCN.NCC(O)(F)P
Reaction energy: +101 kJ/mol

Reactant: C=NCOCOC(C)O
Product: C=NC.CC(O)OC=O
Reaction energy: -42 kJ/mol

Reactant: C=NCOCOC(C)O
Product: C=NCOCO.CC=O
Reaction energy: +51 kJ/mol

Reactant: C=NCOCOC(C)O
Product: C=COCOCN=C.O
Reaction energy: +84 kJ/mol

Reactant: C=NCOCOC(C)O
Product: C=NCOC(C)O.C=O
Reaction energy: +62 kJ/mol

Reactant: C=NCOCOC(C)O
Product: C=CO.C=NCOCO
Reaction energy: +89 kJ/mol

Reactant: C=NCOCOC(C)O
Product: C.C=NCOCOC=O
Reaction energy: +6 kJ/mol

Reactant: C[C@H]1C[SiH2]C[Si@H]1C
Product: C=[Si](C)C(C)C[SiH3]
Reaction energy: +199 kJ/mol

Reactant: C[C@H]1C[SiH2]C[Si@H]1C
Product: CCC[SiH2]/C=[SiH]/C
Reaction energy: +156 kJ/mol

Reactant: C[C@H]1C[SiH2]C[Si@H]1C
Product: C=[SiH]C[SiH2]CCC
Reaction energy: +179 kJ/mol